Computed reactions and barriers (gas phase, electronic energies; closed-shell steps only; ±0.03 eV)

reactant: C=C(C)c1ccn[c:1]([SiH3:3])[n:2]1
product: C=C(C)[C-]1C=CN=[CH:1][N+:2]1=[SiH2:3]
bonds: broken C1–Si3, Si3–H4; formed C1–H4, N2–Si3
barrier: 2.62 eV
reaction energy: 1.08 eV